Computed reactions, easiest found (electronic energies, gas phase; reactants and products apart; closed-shell steps only; from a machine-learned potential)

reaction, barrier, reaction energy (kcal/mol)
O=C(O)CO[N+](=O)[O-] -> O=CC(=O)O.O=NO | 44 ± 1 | -15 ± 1
O=C(O)CO[N+](=O)[O-] -> O=[N+]([O-])OC1(O)CO1 | 65 ± 1 | 35 ± 1
O=C(O)CO[N+](=O)[O-] -> CO[N+](=O)[O-].O=C=O | 67 ± 1 | -8 ± 1
COC(=S)NCBr -> CO/C(S)=N\CBr | 41 ± 1 | 18 ± 1
COC(=S)NCBr -> CNCBr.O=C=S | 74 ± 1 | -7 ± 1
COC(=S)NCBr -> Br.S=C1NCCO1 | 79 ± 1 | 5 ± 1
COC(=S)NCBr -> C=O.S[C]NCBr | 85 ± 1 | 63 ± 1
ClC#C[C@@]12C[C@@H]1[C@@H]2Br -> C=C(C#CCl)/C=C/Br | 59 ± 2 | -25 ± 1
ClC#C[C@@]12C[C@@H]1[C@@H]2Br -> ClC#CC1=C(Br)CC1 | 59 ± 1 | -19 ± 1
ClC#C[C@@]12C[C@@H]1[C@@H]2Br -> ClC#CC1CC=C1Br | 60 ± 1 | -14 ± 1
ClC#C[C@@]12C[C@@H]1[C@@H]2Br -> Cl/C=C1/[C@]23C[C@]12[C@H]3Br | 91 ± 1 | 11 ± 1
C#CC(=C=C)C(C)O -> C#CC(=C=C)C=C.O | 74 ± 1 | 12 ± 1
C#CC(=C=C)C(C)O -> C#CC1=C(C)OC1C | 76 ± 1 | -10 ± 1
C#CC(=C=C)C(C)O -> C=C=C1C(=C)OC1C | 80 ± 1 | -8 ± 1
C#CC(=C=C)C(C)O -> C=CC1=C=COC1C | 100 ± 1 | 10 ± 1
CC=C=C1N=CC1=O -> CC#CC1=NC=C1O | 65 ± 1 | 34 ± 1
CC=C=C1N=CC1=O -> C/C=C1\OC2=CN=C21 | 88 ± 1 | 76 ± 1
CC=C=C1N=CC1=O -> CC1C2=[C-][N+]21C=C=O | 93 ± 1 | 82 ± 1
CC=C=C1N=CC1=O -> CC=C=CC(=O)C#N | 98 ± 1 | -28 ± 1
CC=C=C1N=CC1=O -> CC=C=C1N2[C]C12O | 101 ± 1 | 66 ± 1
C=COC.CO[N+](=O)[O-] -> COC1CON(OC)O1 | 30 ± 1 | -10 ± 1
C=NC/C=C/C.CP1COO1 -> C=O.C=[N+](C/C=C/C)P(C)[O-] | 16 ± 2 | -70 ± 1
C=C(N)/C(ON)=C(/C)N -> CC(=N)/C(ON)=C(\C)N | 25 ± 1 | -4 ± 1
C=C(N)/C(ON)=C(/C)N -> CC(=[NH2+])/C(O[NH-])=C(/C)N | 48 ± 1 | 39 ± 2
C=C(N)/C(ON)=C(/C)N -> CC1(N)CC(N)=C1ON | 49 ± 1 | 10 ± 1